Calculated reactions and barriers (gas phase, electronic energies; relative to separate molecules; ±0.9 kcal/mol)

C=[C:1]=C1C2NN12.FC/C=C/C[NH2:2] → C=[C:1]([C-]1C2NN12)[NH2+:2]C/C=C/CF (addition): formed C1–N2; activation energy 30 kcal/mol, reaction energy 13 kcal/mol